Calculated reactions and barriers (gas phase, electronic energies; products in contact; closed-shell steps only)

[OH+]=[C:1](Cl)C[CH:2]1C[CH2:3]1 → O[C:1]1(Cl)C[CH+:2]C[CH2:3]1 ([1,3] shift of a group): broken C2-C3; formed C1-C3; Ea = 25.8 ± 0.5 kcal/mol, ΔE 5.2 ± 0.5 kcal/mol

[OH+]=C(Cl)[CH2:1][CH:2]1C[CH2:3]1 → [OH+]=C(Cl)/[CH:1]=[CH:2]\C[CH3:3] (rearrangement): broken C1-H4, C2-C3; formed C3-H4; Ea = 43.3 ± 0.5 kcal/mol, ΔE -10.8 ± 0.5 kcal/mol

ClC([CH2:1][CH:3]1[CH2:4][CH2:5]1)=[OH+:2] → ClC(=[CH2:1])[OH+:2][CH2:4][CH:3]=[CH2:5] (rearrangement): broken C1-C3, C4-C5; formed O2-C4; Ea = 47.5 ± 0.5 kcal/mol, ΔE 25.8 ± 0.5 kcal/mol

C1CC1C[C:1](=[OH+:2])[Cl:3] → C1CC1C[C:1]#[O+:2].[ClH:3] (loss of hydrogen chloride): broken C1-Cl3, O2-H4; formed Cl3-H4; Ea = 48.6 ± 0.5 kcal/mol, ΔE 3.2 ± 0.5 kcal/mol

ClC([CH2:1][CH:3]1C[CH2:4]1)=[OH+:2] → C1[CH:3]=[CH:4]1.ClC(=[CH2:1])[OH2+:2] (fragmentation): broken C1-C3, C4-H5; formed O2-H5; Ea = 76.0 ± 0.5 kcal/mol, ΔE 73.2 ± 0.5 kcal/mol

C=C[CH2:2]C[CH:1]=[OH+] → [CH2+]/C=[CH:2]\C[CH2:1]O ([1,3] hydrogen shift): broken C2-H3; formed C1-H3; Ea = 24.5 ± 0.2 kcal/mol, ΔE 9.8 ± 0.3 kcal/mol

C([CH2:1][CH2:3]C=[CH2:4])=[OH+:2] → C(=[CH2:1])[OH+:2][CH2:4]C=[CH2:3] ([3,3] sigmatropic shift): broken C1-C3; formed O2-C4; Ea = 28.3 ± 0.2 kcal/mol, ΔE 19.4 ± 0.2 kcal/mol

C=CC[CH2:1]C=[OH+:2] → C=CC/[CH:1]=C/[OH2+:2] ([1,3] hydrogen shift): broken C1-H3; formed O2-H3; Ea = 67.8 ± 0.3 kcal/mol, ΔE 20.2 ± 0.2 kcal/mol

Cc1cc[c:4](CC(=[OH+:1])[CH:2]=[CH2:3])cc1 → C[C+]1C=C[C:4]2(C=C1)CC(=[O:1])[CH:2]2[CH3:3] (rearrangement): broken O1-H5; formed C2-C4, C3-H5; Ea = 53.9 ± 0.5 kcal/mol, ΔE 23.5 ± 0.5 kcal/mol

C=CC(=[OH+])Cc1cc[c:1]([CH3:2])[cH:3]c1 → C=CC(=[OH+])CC1=C[C@H:3]2[C@@H:1](C=C1)[CH2:2]2 (rearrangement): broken C2-H4; formed C1-H4, C2-C3; Ea = 84.2 ± 2.1 kcal/mol, ΔE 36.4 ± 0.5 kcal/mol

FC(F)(F)c1ccc([C:1]([CH3:2])=[OH+:3])cc1 → FC(F)(F)c1ccc([C:1]#[O+:3])cc1.[CH4:2] (loss of methane): broken C1-C2, O3-H4; formed C2-H4; Ea = 73.3 ± 0.9 kcal/mol, ΔE 21.8 ± 0.9 kcal/mol

Fc1ccc(CC=[OH+:1])[cH:2]c1 → FC1=C[CH2:2]C(CC=[O:1])=C[CH+]1 ([1,5] hydrogen shift): broken O1-H3; formed C2-H3; Ea = 14.8 ± 0.7 kcal/mol, ΔE 14.0 ± 0.7 kcal/mol

Fc1cc[c:4]([CH2:2][CH:1]=[OH+:3])[cH:5]c1 → FC1=C[C@@H:5]2[C@H:1]3[CH+:2][C@:4]32C=C1.[OH2:3] (loss of water): broken C1-O3, C2-H6; formed C1-C4, C1-C5, O3-H6; Ea = 81.6 ± 0.7 kcal/mol, ΔE 41.4 ± 0.7 kcal/mol

C(CC=[OH+:1])#[N:2] → C(CC=[O:1])#[NH+:2] ([1,5] hydrogen shift): broken O1-H3; formed N2-H3; Ea = 15.3 ± 0.3 kcal/mol, ΔE -10.0 ± 0.3 kcal/mol

N#C[CH2:3][CH:1]=[OH+:2] → N#C[CH:3]1[CH2:1][OH+:2]1 (rearrangement): broken C3-H4; formed C1-H4, O2-C3; Ea = 50.2 ± 0.3 kcal/mol, ΔE 30.6 ± 0.3 kcal/mol

N#C[CH2:1]C=[OH+:2] → N#C/[CH:1]=C\[OH2+:2] (rearrangement): broken C1-H3; formed O2-H3; Ea = 69.0 ± 0.4 kcal/mol, ΔE 16.2 ± 0.4 kcal/mol

[OH+]=[CH:1]CC#[N:2] → O[C:1]CC#[NH+:2] ([1,4] hydrogen shift): broken C1-H3; formed N2-H3; Ea = 75.5 ± 0.4 kcal/mol, ΔE 44.5 ± 0.4 kcal/mol

N#C[CH2:2][CH:1]=[OH+:3] → N#C[CH3:2].[CH:1]#[O+:3] (fragmentation): broken C1-C2, O3-H4; formed C2-H4; Ea = 87.4 ± 0.4 kcal/mol, ΔE 26.0 ± 0.4 kcal/mol

CC(=[OH+:1])[CH2:2][CH2:3][OH:4] → CC([OH2+:1])=[CH2:2].[CH2:3]=[O:4] (loss of formaldehyde): broken C2-C3, O4-H5; formed O1-H5; Ea = 40.9 ± 0.2 kcal/mol, ΔE 34.3 ± 0.2 kcal/mol

CC(=[OH+])[CH2:1][CH2:2][OH:3] → CC(=[OH+])[CH:1]=[CH2:2].[OH2:3] (loss of water): broken C1-H4, C2-O3; formed O3-H4; Ea = 44.8 ± 0.2 kcal/mol, ΔE 2.2 ± 0.2 kcal/mol

C[C:1](CC[OH:3])=[OH+:2] → C[C:1]1=[O+:3]CC1.[OH2:2] (loss of water): broken C1-O2, O3-H4; formed C1-O3, O2-H4; Ea = 48.2 ± 0.2 kcal/mol, ΔE 18.1 ± 0.2 kcal/mol

OC[CH2:1][C:2](=[OH+])[CH3:3] → OC[CH:1]([CH:2]=[OH+])[CH3:3] (rearrangement): broken C1-H4, C2-C3; formed C1-C3, C2-H4; Ea = 54.1 ± 0.2 kcal/mol, ΔE 13.1 ± 0.2 kcal/mol

CC([CH2:2][CH2:1]O)=[OH+:3] → CC([CH3:2])=[O+:3][CH2:1]O (rearrangement): broken C1-C2, O3-H4; formed C1-O3, C2-H4; Ea = 73.9 ± 0.2 kcal/mol, ΔE 9.4 ± 0.2 kcal/mol

C([OH:1])[CH2:2][C:3]([CH3:4])=[OH+:5] → C([OH2+:1])[CH3:2].[C:3](=[CH2:4])=[O:5] (loss of ketene): broken C2-C3, C4-H7, O5-H6; formed O1-H6, C2-H7; Ea = 76.3 ± 0.2 kcal/mol, ΔE 32.7 ± 0.2 kcal/mol

C=C[CH2:2][C:1](C)=[OH+] → [CH2+]/C=[CH:2]\[CH:1](C)O ([1,2] hydrogen shift): broken C2-H3; formed C1-H3; Ea = 31.3 ± 0.2 kcal/mol, ΔE 28.0 ± 0.3 kcal/mol

CC(C[CH:2]=[CH2:3])=[OH+:1] → CC1=[O+:1][CH2:3][CH2:2]C1 (rearrangement): broken O1-H4; formed O1-C3, C2-H4; Ea = 35.4 ± 0.3 kcal/mol, ΔE -16.2 ± 0.2 kcal/mol

CC(=[OH+])[CH2:1]C=[CH2:2] → CC(=[OH+])/[CH:1]=C\[CH3:2] (rearrangement): broken C1-H3; formed C2-H3; Ea = 43.5 ± 0.4 kcal/mol, ΔE -5.1 ± 0.2 kcal/mol

[OH+]=C(C[CH:2]=[CH2:3])[CH3:1] → [OH+]=C1C[CH:2]([CH3:3])[CH2:1]1 (rearrangement): broken C1-H4; formed C1-C2, C3-H4; Ea = 48.5 ± 0.3 kcal/mol, ΔE 9.1 ± 0.2 kcal/mol

C[C:1](C[CH:3]=[CH2:4])=[OH+:2] → C[C@:1]12C[C@H:3]1[CH2:4][OH+:2]2 (rearrangement): formed C1-C3, O2-C4; Ea = 51.9 ± 0.2 kcal/mol, ΔE 36.1 ± 0.2 kcal/mol

CC(=[OH+:1])[CH2:2][CH:3]=[CH2:4] → CC([OH2+:1])=[CH2:2].[CH:3]#[CH:4] (loss of acetylene): broken C2-C3, C4-H5; formed O1-H5; Ea = 70.4 ± 0.2 kcal/mol, ΔE 57.7 ± 0.2 kcal/mol